Isomers by computed energy, kJ/mol (electronic energies, gas phase; best shapes found; machine-learned potential, ±3 kJ/mol)

isomer,energy
CC1(N)COC(=S)/C1=C\N,0
C[C@]1(N)C(=C=S)CN[C@@H]1O,111
CC(N)(C=O)C(=C=S)CN,136
C[C@]1(C=O)N[C@]1(C=S)CN,158